Easiest reactions found, calculated (gas phase, electronic energies; closed-shell steps only; from a machine-learned potential, ±2 kJ/mol)

reaction, reaction energy, barrier (kJ/mol)
C=C1CNC(=C)N1C >> C=C1CN=C(C)N1C  -48  246
C=C1CNC(=C)N1C >> C=C1[CH-]NC(=C)[NH+]1C  +288  374
C=C1CNC(=C)N1C >> C=C1[N-]CC(C)=[N+]1C  +122  377
C=C1CNC(=C)N1C >> C=C=NC/C(C)=N/C  +94  378